Computed reactions, easiest found (gas phase, no zero-point energy; products apart; closed-shell steps only; from a machine-learned potential, ±3 kJ/mol)

reaction, barrier, reaction energy (kJ/mol)
FC(F)(F)C1CCN=N1>>FC(F)(F)C1CC=[NH+][N-]1,275,83
FC(F)(F)C1CCN=N1>>FC(F)(F)C1=NN=CC1.[H][H],280,130
FC(F)(F)C1CCN=N1>>FC(F)(F)[C-]1CCN=[NH+]1,290,90
FC(F)(F)C1CCN=N1>>F.FC(F)=C1CCN=N1,316,122
FC(F)(F)C1CCN=N1>>C1=NN=CC1.FC(F)F,355,76
FC(F)(F)C1CCN=N1>>FC1CCN=NC1(F)F,364,74